Calculated reactions, lowest barriers found (gas phase, electronic energies; relative to separate molecules; products apart, ions in contact; closed-shell steps only)

{"reactant": "COC(=O)N(C)C1(C)CCS1", "reactions_kcal_mol": [{"product": "C=C(CCS)N(C)C(=O)OC", "reaction_energy": 2.1, "barrier": 44.4, "error": 0.8}, {"product": "C=CC(C)(S)N(C)C(=O)OC", "reaction_energy": 6.8, "barrier": 66.0, "error": 2.2}, {"product": "C=C.COC(=O)N(C)C(C)=S", "reaction_energy": 18.9, "barrier": 66.4, "error": 0.8, "type": "retro-[2+2] cycloaddition"}, {"product": "C=O.CN([C]O)C1(C)CCS1", "reaction_energy": 67.7, "barrier": 92.7, "error": 0.8, "type": "loss of formaldehyde"}]}


{"reactant": "CNSCS.NP/N=C/F", "reactions_kcal_mol": [{"product": "CN(SCS)C(F)NPN", "reaction_energy": -19.7, "barrier": 35.2, "error": 0.7, "type": "addition"}, {"product": "CNSCSC(F)NPN", "reaction_energy": -17.7, "barrier": 43.8, "error": 0.7, "type": "addition"}]}


{"reactant": "CCCP1=CN=NC=1", "reactions_kcal_mol": [{"product": "CCCC1N=NC=P1", "reaction_energy": 2.9, "barrier": 36.4, "error": 0.6, "type": "[1,2] shift of a group"}, {"product": "C=CC.c1n[nH]cp1", "reaction_energy": -0.9, "barrier": 46.8, "error": 0.6, "type": "loss of propene"}, {"product": "C1CC2N=NCP2C1", "reaction_energy": -13.6, "barrier": 62.0, "error": 0.6}, {"product": "CCC=P1=CN=NC1", "reaction_energy": 42.8, "barrier": 77.8, "error": 2.1, "type": "[1,3] hydrogen shift"}]}


{"reactant": "CCC1=CSC(=N)C(C)C1", "reactions_kcal_mol": [{"product": "CC/C(=C/S)CC(C)C#N", "reaction_energy": 6.0, "barrier": 61.6, "error": 0.7}, {"product": "CCC1C=[S+]C([NH-])=C(C)C1", "reaction_energy": 54.5, "barrier": 70.2, "error": 2.1, "type": "hydrogen shift"}, {"product": "CC/C(=C/S)CC(C)=C=N", "reaction_energy": 32.5, "barrier": 71.8, "error": 0.7}, {"product": "C=CC(=N)SCC(=C)CC", "reaction_energy": 25.0, "barrier": 73.0, "error": 0.7}, {"product": "CC/C(=C/[S-])CC(C)C#[NH+]", "reaction_energy": 65.3, "barrier": 73.8, "error": 2.1, "type": "ring opening"}, {"product": "CC[C@@H]1C[C@H]2C[C@@H]1SC2=N", "reaction_energy": -9.9, "barrier": 113.8, "error": 0.7}]}


{"reactant": "CC(=O)/C(C)=N/C#CO", "reactions_kcal_mol": [{"product": "C=C(N=C=CO)C(C)=O", "reaction_energy": -6.9, "barrier": 46.9, "error": 0.6, "type": "[1,5] hydrogen shift"}, {"product": "C=C(/N=C/[C]O)C(C)=O", "reaction_energy": 23.8, "barrier": 53.1, "error": 0.6, "type": "[1,4] hydrogen shift"}, {"product": "CC(=O)C(C)=[N+]=C=C[O-]", "reaction_energy": -9.7, "barrier": 56.6, "error": 0.7, "type": "[1,2] hydrogen shift"}, {"product": "C=C(O)/C(C)=N/C#CO", "reaction_energy": 12.5, "barrier": 70.6, "error": 0.6, "type": "[1,3] hydrogen shift"}, {"product": "C/C(O)=C1/CC(O)=C=N1", "reaction_energy": 22.9, "barrier": 83.5, "error": 2.1}]}


{"reactant": "COC1CN=C(SN)O1", "reactions_kcal_mol": [{"product": "COC/C=N\\C(=O)SN", "reaction_energy": 7.9, "barrier": 56.1, "error": 0.6}, {"product": "CO/C=C/NC(=O)SN", "reaction_energy": -0.3, "barrier": 71.3, "error": 0.6}, {"product": "CO.NSc1ncco1", "reaction_energy": 12.9, "barrier": 73.8, "error": 0.6, "type": "loss of methanol"}, {"product": "CO/C(=N\\CC=O)SN", "reaction_energy": 11.5, "barrier": 74.2, "error": 0.6}, {"product": "CN(CC=O)C(=O)SN", "reaction_energy": -11.8, "barrier": 75.4, "error": 0.6}, {"product": "CO/C=C\\NC(=O)SN", "reaction_energy": -3.1, "barrier": 77.1, "error": 0.6}]}


{"reactant": "C=C(C)NC=N.ClC1CN1NBr", "reactions_kcal_mol": [{"product": "CC(C)(NC=N)N(Br)N1CC1Cl", "reaction_energy": -20.6, "barrier": 43.5, "error": 0.8, "type": "addition"}, {"product": "C[C@@H](CN(Br)N1C[C@@H]1Cl)NC=N", "reaction_energy": -19.0, "barrier": 70.1, "error": 0.8, "type": "addition"}]}


{"reactant": "FCON1C=CC1=C=S", "reactions_kcal_mol": [{"product": "FCO/N=C/C=C=C=S", "reaction_energy": -18.5, "barrier": 16.0, "error": 2.1, "type": "ring opening"}, {"product": "O=CF.S=C=C1CC=N1", "reaction_energy": -40.8, "barrier": 29.5, "error": 1.1}, {"product": "FCOC(=S)C1=CC=N1", "reaction_energy": -22.4, "barrier": 40.5, "error": 2.1, "type": "[1,5] shift of a group"}, {"product": "O=CF.S=CC1=CC=N1", "reaction_energy": -17.9, "barrier": 47.4, "error": 0.7}, {"product": "C=O.FC1C=NC1=C=S", "reaction_energy": -16.6, "barrier": 51.0, "error": 0.7, "type": "loss of formaldehyde"}]}


{"reactant": "CC/C([O-])=C\\C(=O)CC=O", "reactions_kcal_mol": [{"product": "C=CO.CCC([O-])=C=C=O", "reaction_energy": 29.3, "barrier": 38.7, "error": 0.4}, {"product": "C=C([O-])C(C=O)C(=O)CC", "reaction_energy": 17.2, "barrier": 40.0, "error": 0.5, "type": "[1,3] shift of a group"}, {"product": "CCC(=O)CC(=O)/C=C/[O-]", "reaction_energy": -2.2, "barrier": 55.0, "error": 0.4, "type": "[1,3] hydrogen shift"}, {"product": "CCC(O)=C=C([O-])CC=O", "reaction_energy": 42.1, "barrier": 72.8, "error": 0.5, "type": "[1,3] hydrogen shift"}, {"product": "C/C=C(\\[O-])CC(=O)CC=O", "reaction_energy": 18.4, "barrier": 74.5, "error": 0.5, "type": "[1,3] hydrogen shift"}]}


{"reactant": "CC1(C)C(=O)N=NCC1F", "reactions_kcal_mol": [{"product": "CC1(C)C(=O)CC1F.N#N", "reaction_energy": -39.7, "barrier": 42.5, "error": 2.1, "type": "loss of nitrogen"}, {"product": "CC12C[NH+](CC1F)N=C2[O-]", "reaction_energy": 3.1, "barrier": 53.1, "error": 0.7}, {"product": "C=NN=C=O.CC(C)=CF", "reaction_energy": 23.0, "barrier": 54.7, "error": 0.7, "type": "retro-[4+2] cycloaddition"}, {"product": "C=C(C)C(F)CNN=C=O", "reaction_energy": 8.0, "barrier": 59.4, "error": 0.7}, {"product": "CC1(C)C([O-])=N[NH+]2CC21F", "reaction_energy": 24.5, "barrier": 61.9, "error": 0.8}, {"product": "CC1(C)C=CN=NC1=O.F", "reaction_energy": 10.5, "barrier": 62.4, "error": 0.8, "type": "loss of hydrogen fluoride"}, {"product": "CC1(C)C(O)=NN=CC1F", "reaction_energy": -7.5, "barrier": 79.1, "error": 0.7, "type": "[1,5] hydrogen shift"}]}


{"reactant": "C/C=C(/C#CCS)C1=CC1S", "reactions_kcal_mol": [{"product": "CCC(=C=CC=S)C#CCS", "reaction_energy": -18.9, "barrier": 30.9, "error": 0.9}, {"product": "C=C/C(C#CCS)=C1\\CC1S", "reaction_energy": -11.7, "barrier": 39.2, "error": 0.8, "type": "[1,5] hydrogen shift"}, {"product": "C/C=C(/C#CCS)C1(S)C=C1", "reaction_energy": 5.7, "barrier": 45.3, "error": 0.8, "type": "[1,3] shift of a group"}, {"product": "C=CC(=C=CCS)C1=CC1S", "reaction_energy": 0.7, "barrier": 78.0, "error": 0.8, "type": "[1,5] hydrogen shift"}]}


{"reactant": "C#CC(C)(O)C(/C=C/C)=C/C", "reactions_kcal_mol": [{"product": "C#CC(C)(O)/C(C=C)=C/CC", "reaction_energy": 2.2, "barrier": 42.0, "error": 0.5, "type": "[1,5] hydrogen shift"}, {"product": "C#C[C@@]1(C)O[C@@]1(/C=C/C)CC", "reaction_energy": 6.0, "barrier": 67.4, "error": 0.4}, {"product": "C#C[C@@]1(C)O[C@@H](C)C/C1=C\\C", "reaction_energy": -11.1, "barrier": 70.3, "error": 0.5}, {"product": "C=C=C(C)O.CC=C=C=CC", "reaction_energy": 39.7, "barrier": 78.3, "error": 0.5}, {"product": "C.C#CC(=O)C(/C=C/C)=C/C", "reaction_energy": 5.6, "barrier": 93.2, "error": 0.5, "type": "loss of methane"}]}